Isomers by computed energy, kcal/mol (gas phase, electronic energies; best shapes found; from a machine-learned potential)

| isomer | energy |
|---|---|
| C=C[C@@]1(O)SS[C@@H]1C | 0.0 |
| C[C@@H]1O[C@@]12SS[C@@H]2C | 8.7 ± 0.6 |
| C[C@@H]1[O+]=C1[C@@H](C)S[S-] | 40.2 ± 0.6 |

---

| isomer | energy |
|---|---|
| CC1OC=NOC/C1=N/O | 0.0 |
| CC(OCN=O)C1=NOC1 | 37.3 ± 2.1 |
| C=C(N=O)C(C)OCN=O | 38.9 ± 0.7 |
| C/C(=N/[O-])C(C)OC=[N+]=O | 43.7 ± 2.1 |

---

| isomer | energy |
|---|---|
| CC(C)COC#CON | 0.0 |
| CC(C)COC#C[NH2+][O-] | 20.5 ± 0.6 |
| CC(C)/C=[O+]\[C-]=C\ON | 25.3 ± 0.6 |

---

| isomer | energy |
|---|---|
| C=C1N=C(C)N[SiH2]1 | 0.0 |
| C=C1N=C(C)[SiH2]N1 | 5.7 ± 0.5 |
| CC1=N[SiH2]C(C)=N1 | 6.6 ± 0.5 |
| C=C1N[SiH2]C(=C)N1 | 10.3 ± 0.5 |
| Cc1nc(C)[siH][nH]1 | 12.7 ± 0.5 |
| C=C=N[SiH2]C(C)=N | 29.5 ± 0.5 |
| C=C(/N=C/C)[NH+]=[SiH-] | 38.9 ± 0.5 |
| C#C/N=C(/C)[SiH2]N | 42.3 ± 0.5 |
| C=C1[N-]C(C)[SiH]=[NH+]1 | 57.4 ± 2.1 |

---

| isomer | energy |
|---|---|
| C[Si@@H]1CC=CC[C@@H]1CN | 0.0 |
| C=CCC[SiH](C)/C=C/N | 10.6 ± 0.6 |
| C=CCC[SiH](C)CC=N | 11.6 ± 0.6 |

---

| isomer | energy |
|---|---|
| C=CC1=[O+]C(O)C=C1 | 0.0 |
| OC/C=C1/C=CC=[O+]1 | 5.5 ± 0.3 |
| [OH+]=CCc1ccco1 | 5.9 ± 0.3 |
| [OH2+]/C=C/c1ccco1 | 26.0 ± 0.4 |